Calculated start, saddle point and product (gas phase, no zero-point energy; ±6 kJ/mol)

CC=C=C1COO1 → C=O.CC=C=C=O (retro-[2+2] cycloaddition)

Start (Å)
C -1.712 1.487 0.962
C -1.412 0.528 -0.151
C -0.232 0.010 -0.388
C 0.933 -0.525 -0.599
C 1.724 -1.726 -0.210
O 2.802 -1.230 -1.043
O 1.971 -0.040 -1.408
H -0.825 1.692 1.554
H -2.489 1.083 1.612
H -2.089 2.427 0.555
H -2.239 0.258 -0.801
H 2.021 -1.784 0.834
H 1.346 -2.680 -0.570

Saddle point (Å), 66 kJ/mol above the start
C -1.743 1.489 0.842
C -1.421 0.450 -0.193
C -0.229 -0.052 -0.399
C 1.043 -0.440 -0.448
C 1.756 -1.728 -0.183
O 2.770 -1.440 -1.158
O 1.996 0.290 -0.981
H -0.859 1.762 1.411
H -2.506 1.115 1.524
H -2.143 2.381 0.361
H -2.241 0.101 -0.814
H 2.187 -1.802 0.818
H 1.190 -2.623 -0.433

Product (Å), -240 kJ/mol from the start
C -2.105 0.775 0.788
C -0.801 0.553 0.105
C 0.354 1.114 0.481
C 1.604 1.111 0.095
C 1.548 -1.912 -0.779
O 0.956 -1.839 -1.826
O 2.747 1.258 -0.078
H -2.018 1.481 1.608
H -2.479 -0.177 1.170
H -2.839 1.148 0.074
H -0.814 -0.126 -0.745
H 2.616 -1.673 -0.691
H 1.030 -2.211 0.145

Bond lengths, start to saddle to product (Å; atoms in order): C4-C5 1.49, 1.50, 3.15; O6-O7 1.50, 1.90, 3.98


C/C=C/[C@]12C=N[C@H]1CN2 → C/C=C/C1=CN=CCN1 (ring opening)

Start (Å)
C -1.241 -1.839 -2.397
C -0.561 -0.816 -1.547
C -0.308 -0.963 -0.247
C 0.371 0.064 0.575
C 1.317 -0.326 1.684
N 0.824 0.372 2.654
C -0.227 0.913 1.755
C 0.283 2.160 1.015
N 0.771 1.323 -0.109
H -1.498 -2.729 -1.826
H -0.602 -2.138 -3.229
H -2.155 -1.434 -2.832
H -0.258 0.113 -2.017
H -0.601 -1.873 0.268
H 2.221 -0.928 1.722
H -1.246 0.864 2.121
H 1.048 2.704 1.571
H -0.498 2.843 0.687
H 1.763 1.391 -0.298

Saddle point (Å), 106 kJ/mol above the start
C -1.222 -1.531 -2.745
C -0.713 -0.602 -1.695
C -0.328 -0.997 -0.457
C 0.161 -0.123 0.556
C 0.847 -0.662 1.776
N 0.860 0.120 2.783
C 0.057 1.227 2.395
C 0.639 2.057 1.307
N 0.619 1.161 0.157
H -1.232 -2.561 -2.393
H -0.604 -1.484 -3.644
H -2.236 -1.261 -3.046
H -0.675 0.455 -1.928
H -0.409 -2.048 -0.195
H 1.433 -1.581 1.765
H -0.709 1.574 3.069
H 1.654 2.391 1.549
H 0.019 2.932 1.109
H 1.439 1.152 -0.444

Product (Å), -160 kJ/mol from the start
C -0.381 -1.669 -2.978
C -0.307 -0.695 -1.847
C -0.082 -1.047 -0.575
C -0.021 -0.151 0.567
C 0.153 -0.625 1.829
N -0.025 0.193 2.949
C 0.054 1.455 2.751
C 0.433 2.023 1.407
N -0.241 1.209 0.413
H -0.193 -2.683 -2.631
H 0.352 -1.429 -3.751
H -1.363 -1.645 -3.451
H -0.462 0.348 -2.104
H 0.058 -2.096 -0.337
H 0.284 -1.679 2.012
H -0.136 2.121 3.586
H 1.529 1.986 1.298
H 0.110 3.056 1.314
H -0.167 1.550 -0.531

Changing bonds at start, saddle and product (Å; atoms numbered as listed): C4-C7 1.57, 2.28, 2.71